Addition, calculated (gas phase, no zero-point energy; relative to separate molecules; closed-shell steps only; from a machine-learned potential)

(barrier, reaction energy; kcal/mol)
F[C@]12N=N[C@H]1O2.O=C1N=C(Cl)N2CC1=N2 → O=C1N=C(Cl)N2C[C@]1([N+]1=N[C@H]3O[C@]31F)[N-]2: 1.0 ± 2.3, -35.7 ± 2.3
C=P(C)(C)C.NCCO → CP(C)(C)(C)OCCN: 3.2 ± 0.6, -19.6 ± 0.6
NCN.O=[O+][O-] → NCNOOO: 17.9 ± 0.5, -18.1 ± 0.4
Br.O=C/C=C/C(F)(F)F → OC(Br)/C=C/C(F)(F)F: 18.7 ± 0.6, -11.2 ± 0.6
BO.O=C/C=C\CF → BOC(/C=C\O)CF: 29.7 ± 0.6, -7.5 ± 0.6
F[C@H]1N[C@@H]1N=S.N#CC1BN1 → F[C@H]1N/C1=N\S/N=C/[C@H]1BN1: 31.4 ± 2.1, -7.2 ± 2.2
NN.O=C/C=C/c1ccccc1 → NNC(C=O)Cc1ccccc1: 48.4 ± 0.8, -14.2 ± 0.8
NCc1ccco1.c1c[nH]cn1 → NC[C@H]1OC=C[C@@H]1[C@H]1C=NC=N1: 49.0 ± 0.8, 9.3 ± 0.8
C#N.NCC1CC1 → N=CNCC1CC1: 49.5 ± 0.5, -16.9 ± 0.5
CC#C/C=C\C=O.CO → COC(C)=C=CCC=O: 52.7 ± 0.4, -13.3 ± 0.4
C=C/C=C/OC.CC#CCN → C/C=C\C(CC#CCN)OC: 53.7 ± 2.1, -16.7 ± 0.8
C#N.CC(=O)/C=C/C=O → C/C(=C/CC=O)OC#N: 58.6 ± 0.6, 3.6 ± 0.6
C=C/C=C/OC.NCC1CO1 → CO/C=C/[C@H](C)NC[C@H]1CO1: 59.4 ± 0.8, -13.7 ± 0.8
C=CO.CS(=O)(=O)CN → C=S(=O)(CN)OCCO: 72.8 ± 0.8, 34.7 ± 0.6
CCO.O=C/C=C\C=O → C[C@H](O)[C@@H](C=O)CC=O: 73.1 ± 0.4, -27.8 ± 0.4